Calculated reaction energies (gas phase, electronic energies; reactants and products apart; closed-shell steps only; machine-learned potential)

reaction, reaction energy (kcal/mol)
C=C(Br)OCF.CC=C=C(F)Cl >> C/C=C(/CF)C(F)(Cl)CC(=O)Br  -67.5 ± 0.8
CC(=N)SN.NCOC(=O)Cl >> CC(=N)SNC(O)(Cl)OCN  +1.5 ± 0.8
N#CCC#CCc1ccccc1 >> N#CCC1=C2C[C@]23C=C[C@H]1C=C3  +51.0 ± 0.9
N#CCC#CCc1ccccc1 >> C(#CC1C=N1)Cc1ccccc1  +41.1 ± 0.8
CCC#CCCO >> C=C=CCC.C=O  +22.6 ± 0.3
CCC#CCCO >> C=CC#CCC.O  +11.4 ± 0.3
CCC#CCCO >> C=C=C(CC)CO  +2.0 ± 0.3
CCC#CCCO >> CCC1=CCCO1  -23.7 ± 0.3
CCC#CCCO >> CC/C=C1\CCO1  -3.1 ± 0.3
CCC#CCCO >> C=O.CC#CCC  +19.1 ± 0.3
CC1=C(N)C[C@@H](C)[C@@H]1CP >> C=P.CC1=C[C@H](C)C[C@@H]1N  +30.9 ± 0.7
CC1=C(N)C[C@@H](C)[C@@H]1CP >> C[C@@H]1C[C@@]2(N)PC[C@@H]1[C@H]2C  -7.7 ± 0.7
CC1=C(N)C[C@@H](C)[C@@H]1CP >> C[C@@H]1CC(=N)[C@H](C)[C@H]1CP  -0.4 ± 0.7
CC1=C(N)C[C@@H](C)[C@@H]1CP >> C[C@@H]1C[C@]2(N)[C@@H](C)[C@]12CP  +33.2 ± 0.7
N#CCC#CBr >> [C-]#[N+]CC#CBr  +23.7 ± 0.4
N#CCC#CBr >> N#CC1C=C1Br  +11.2 ± 0.4